[4+2] cycloaddition: 6 computed examples (gas phase, no zero-point energy; relative to separate molecules; machine-learned potential, ±4 kJ/mol)

reaction energy, barrier in kJ/mol
C=C=C=CCO.O=C=CP(O)S>>O=C1CC#C[C@H](CO)[C@H]1P(O)S  -46  179
C=C/C=C\F.N=CC1CC1=N>>N=C[C@H]1C[C@]12CC=C[C@@H](F)N2  -225  112
C=CC(=C)ON.OC1C=CC=N1>>NOC1=CC[C@H]2C=N[C@H](O)[C@H]2C1  -182  86
C=NC#COC.O=C(Br)C1=COO1>>COC1=C=NC[C@H]2OO[C@@]12C(=O)Br  -156  60
C=C(C=S)CN.CC/C=C/C=N>>CC[C@H]1CC(CN)=CS[C@@H]1C=N  -155  59
C=NC#COC.O=C(Br)C1=COO1>>COC1=C=NC[C@]2(C(=O)Br)OO[C@H]12  -159  70